Partners for N#CCCN=C=O: lowest computed barriers found (gas phase, electronic energies; relative to separate molecules; closed-shell steps only; from a machine-learned potential)

methanethiol: CSC(=N)CCN=C=O, barrier 47 ± 1 kcal/mol, ΔE -13 ± 1 kcal/mol
pyrrole: N#CC/C=N\C(=O)C1CC=CN1, barrier 42 ± 1 kcal/mol, ΔE 12 ± 1 kcal/mol
methyl vinyl ether: C/N=C(\CC=O)CCN=C=O, barrier 73 ± 2 kcal/mol, ΔE -18 ± 1 kcal/mol
hydrogen chloride: N#CCCNC(=O)Cl, barrier 23 ± 1 kcal/mol, ΔE -16 ± 1 kcal/mol
water: N#CCCNC(=O)O, barrier 35 ± 1 kcal/mol, ΔE -25 ± 1 kcal/mol
phosphaethene: CPN=C=CCN=C=O, barrier 27 ± 1 kcal/mol, ΔE -8 ± 1 kcal/mol
1,3-butadiene: N#CCC/N=C1\CC=CCO1, barrier 41 ± 1 kcal/mol, ΔE -8 ± 1 kcal/mol
formonitrile oxide: O=C=NCCc1ncno1, barrier 14 ± 1 kcal/mol, ΔE -55 ± 1 kcal/mol
trimethylamine: CN(C)C/C(O)=N\CCC#N, barrier 78 ± 1 kcal/mol, ΔE -8 ± 1 kcal/mol
formic acid: N#CCC/N=C(\O)OC=O, barrier 19 ± 1 kcal/mol, ΔE 4 ± 1 kcal/mol
N,N-dimethylvinylamine: CC(C(=O)/N=C\CC#N)N(C)C, barrier 41 ± 1 kcal/mol, ΔE -8 ± 1 kcal/mol
methylborane: CBO/C=N/CCC#N, barrier 6 ± 1 kcal/mol, ΔE -42 ± 1 kcal/mol
formaldehyde oxide: O=C=NCCC1=NCOO1, barrier -1 ± 1 kcal/mol, ΔE -58 ± 1 kcal/mol
methanol: COC(=O)NCCC#N, barrier 28 ± 1 kcal/mol, ΔE -29 ± 1 kcal/mol
silane: N#CCC/N=C/O[SiH3], barrier 35 ± 1 kcal/mol, ΔE -32 ± 1 kcal/mol